Computed reactions, easiest found (gas phase, electronic energies; relative to separate molecules; products apart, ions in contact; closed-shell steps only)

{
 "reactant": "C=C=C(NC)C(=C)SC",
 "reactions_kcal_mol": [
  {
   "product": "C=C1CC(SC)=C1NC",
   "reaction_energy": -9.9,
   "barrier": 28.1,
   "error": 0.6,
   "type": "ring closure (ring of 4)"
  },
  {
   "product": "C=C(C)C1(NC)SC1=C",
   "reaction_energy": -12.8,
   "barrier": 61.9,
   "error": 0.7
  },
  {
   "product": "C#C/C(NC)=C(/C)SC",
   "reaction_energy": 0.9,
   "barrier": 66.3,
   "error": 0.6,
   "type": "[1,5] hydrogen shift"
  },
  {
   "product": "C=C1CSC(=C)[C-]1[NH2+]C",
   "reaction_energy": 6.3,
   "barrier": 68.7,
   "error": 0.6
  }
 ]
}
{
 "reactant": "C=C(N=N)ON.CC1OCCS1",
 "reactions_kcal_mol": [
  {
   "product": "C=C([N-]N)ON.CC1=[S+]CCO1",
   "reaction_energy": 33.0,
   "barrier": 34.2,
   "error": 2.2,
   "type": "hydrogen transfer between molecules"
  },
  {
   "product": "CC1(C/C(=N\\N)ON)OCCS1",
   "reaction_energy": -37.3,
   "barrier": 36.0,
   "error": 2.2,
   "type": "addition"
  }
 ]
}
{
 "reactant": "C=NC(=O)[C@]1(O)NS[C@H](C)S1",
 "reactions_kcal_mol": [
  {
   "product": "C=NC(=O)C(=O)NSC(C)S",
   "reaction_energy": -4.9,
   "barrier": 30.6,
   "error": 0.8
  },
  {
   "product": "C=NC(=O)/C(O)=N/SC(C)S",
   "reaction_energy": 0.7,
   "barrier": 34.0,
   "error": 0.8
  },
  {
   "product": "C=NC(=O)/C(O)=N\\SC(C)S",
   "reaction_energy": 7.0,
   "barrier": 44.2,
   "error": 0.8
  },
  {
   "product": "CC1SN=C(O)S1.CN=C=O",
   "reaction_energy": -9.0,
   "barrier": 45.6,
   "error": 0.8
  },
  {
   "product": "C=NC(=O)C(=O)SC(C)SN",
   "reaction_energy": 7.0,
   "barrier": 46.8,
   "error": 0.8
  },
  {
   "product": "CC1SNC(=O)S1.CN=C=O",
   "reaction_energy": -14.4,
   "barrier": 49.2,
   "error": 0.8
  }
 ]
}
{
 "reactant": "CB(N)C(=N)O.OC1CN=C1F",
 "reactions_kcal_mol": [
  {
   "product": "CB(N)OC1CN=C1F.N=CO",
   "reaction_energy": -23.4,
   "barrier": 41.5,
   "error": 0.8
  }
 ]
}
{
 "reactant": "CC1(CCl)OC1(F)F",
 "reactions_kcal_mol": [
  {
   "product": "CC(F)(CCl)C(=O)F",
   "reaction_energy": -23.6,
   "barrier": 42.8,
   "error": 0.6
  },
  {
   "product": "C/C(=C\\Cl)C(O)(F)F",
   "reaction_energy": -17.9,
   "barrier": 49.7,
   "error": 0.6
  },
  {
   "product": "C=C(CCl)C(O)(F)F",
   "reaction_energy": -14.9,
   "barrier": 49.8,
   "error": 0.6
  },
  {
   "product": "CC1(Cl)COC1(F)F",
   "reaction_energy": -7.1,
   "barrier": 51.2,
   "error": 0.6
  },
  {
   "product": "C/C=C\\Cl.O=C(F)F",
   "reaction_energy": -4.7,
   "barrier": 54.1,
   "error": 0.6
  },
  {
   "product": "CC1(C(F)(F)Cl)CO1",
   "reaction_energy": 6.6,
   "barrier": 70.5,
   "error": 0.6
  }
 ]
}
{
 "reactant": "C=NN(CF)/C(C)=C\\O",
 "reactions_kcal_mol": [
  {
   "product": "C/N=[N+](CF)\\C(C)=C/[O-]",
   "reaction_energy": 15.9,
   "barrier": 26.3,
   "error": 0.6,
   "type": "[1,6] hydrogen shift"
  },
  {
   "product": "C/C(C=O)=N/CF.C=N",
   "reaction_energy": 1.9,
   "barrier": 50.5,
   "error": 2.1
  },
  {
   "product": "CC1(C=O)CNN1CF",
   "reaction_energy": 8.4,
   "barrier": 51.1,
   "error": 0.7
  },
  {
   "product": "C#N.C/C(=C/O)NCF",
   "reaction_energy": -11.9,
   "barrier": 70.1,
   "error": 0.6,
   "type": "loss of hydrogen cyanide"
  },
  {
   "product": "C=NN(CF)C(C)C=O",
   "reaction_energy": -0.6,
   "barrier": 70.7,
   "error": 0.7
  }
 ]
}
{
 "reactant": "NC(=S)C(=O)F",
 "reactions_kcal_mol": [
  {
   "product": "N=C(S)C(=O)F",
   "reaction_energy": 11.5,
   "barrier": 42.7,
   "error": 0.4,
   "type": "[1,3] hydrogen shift"
  },
  {
   "product": "N=C1SC1(O)F",
   "reaction_energy": 40.1,
   "barrier": 49.4,
   "error": 0.4
  },
  {
   "product": "NC1(F)SC1=O",
   "reaction_energy": 30.5,
   "barrier": 56.1,
   "error": 0.4
  },
  {
   "product": "NC(=C=O)SF",
   "reaction_energy": 41.1,
   "barrier": 80.2,
   "error": 0.5,
   "type": "[1,3] shift of a group"
  }
 ]
}
{
 "reactant": "C[C@@]1(O)CC(=O)[C@]1(C)[SiH3]",
 "reactions_kcal_mol": [
  {
   "product": "CC(=O)C/C(O)=C(\\C)[SiH3]",
   "reaction_energy": -5.0,
   "barrier": 33.0,
   "error": 0.7
  },
  {
   "product": "C=C(O)C(C)([SiH3])C(C)=O",
   "reaction_energy": -3.0,
   "barrier": 36.1,
   "error": 0.6
  },
  {
   "product": "CC1=CC(=O)C1(C)[SiH3].O",
   "reaction_energy": 15.3,
   "barrier": 63.2,
   "error": 0.7,
   "type": "loss of water"
  }
 ]
}
{
 "reactant": "CCOC(O)CSN",
 "reactions_kcal_mol": [
  {
   "product": "CCO.NSCC=O",
   "reaction_energy": 15.6,
   "barrier": 47.1,
   "error": 0.6,
   "type": "loss of ethanol"
  },
  {
   "product": "C=C.NSCC(O)O",
   "reaction_energy": 17.9,
   "barrier": 75.5,
   "error": 0.6,
   "type": "loss of ethylene"
  },
  {
   "product": "CCOC(=O)CSN.[H][H]",
   "reaction_energy": 10.5,
   "barrier": 83.1,
   "error": 0.6,
   "type": "loss of hydrogen"
  }
 ]
}
{
 "reactant": "CC1(O)C=CCN1",
 "reactions_kcal_mol": [
  {
   "product": "CC(=O)/C=C\\CN",
   "reaction_energy": 4.6,
   "barrier": 38.7,
   "error": 0.5
  },
  {
   "product": "CC1=NCC=C1.O",
   "reaction_energy": 2.8,
   "barrier": 44.6,
   "error": 0.5,
   "type": "loss of water"
  },
  {
   "product": "Cc1ccc[nH]1.O",
   "reaction_energy": -9.2,
   "barrier": 50.9,
   "error": 0.5,
   "type": "loss of water"
  },
  {
   "product": "C=C(O)/C=C\\CN",
   "reaction_energy": 11.2,
   "barrier": 69.4,
   "error": 0.5
  },
  {
   "product": "C[C@]12NCC[C@H]1O2",
   "reaction_energy": 9.3,
   "barrier": 72.5,
   "error": 0.5
  },
  {
   "product": "C.Oc1ccc[nH]1",
   "reaction_energy": 0.6,
   "barrier": 79.3,
   "error": 0.5,
   "type": "loss of methane"
  },
  {
   "product": "C=CC(C)(O)N=C",
   "reaction_energy": 16.6,
   "barrier": 99.2,
   "error": 0.5
  }
 ]
}
{
 "reactant": "CCC(F)BO.N#COCC=S",
 "reactions_kcal_mol": [
  {
   "product": "C=CS.CCC(F)B(O)N=C=O",
   "reaction_energy": -68.6,
   "barrier": 13.7,
   "error": 0.9
  }
 ]
}
{
 "reactant": "C/N=C(/NC)N/C=N/C",
 "reactions_kcal_mol": [
  {
   "product": "C/N=C/N.CN=C=NC",
   "reaction_energy": 20.9,
   "barrier": 57.0,
   "error": 0.6
  }
 ]
}